Calculated reactions (gas phase, electronic energies; relative to separate molecules; ±0.04 eV)

product, barrier (eV)

Reactions of Fc1ccc(CN=C=S)cc1.[N-]=[N+]=N
Fc1ccc(C/N=c2\[nH]nns2)cc1	1.11
[N-]=[N+]=NC(=S)NCc1ccc(F)cc1	1.26
[N-]=[N+]=N/C(S)=N\Cc1ccc(F)cc1	1.39
FC1=CC=C(CN=C=S)[C@@H]2NN=N[C@H]12	1.45
Fc1ccc(C/N=c2\nn[nH]s2)cc1	1.46
FC1=CC=C(CN=C=S)[C@@H]2N=NN[C@H]12	1.52
F[C@@]12C=CC(CN=C=S)=C[C@@H]1N=NN2	1.55